Calculated relative energies of isomers, kJ/mol (gas phase, electronic energies; best shapes found; machine-learned potential, ±3 kJ/mol)

| isomer | energy |
|---|---|
| C=C(C)NC(Br)C(=O)F | 0 |
| CC1=NCC(F)(Br)OC1 | 32 |
| C=C1CO[C@@](F)(Br)[C@H]1N | 66 |
| C[C@]12CO[C@@](F)(Br)[C@H]1N2 | 84 |
| C[C@@]1(F)CO[C@@]2(Br)N[C@@H]12 | 129 |

| isomer | energy |
|---|---|
| C/C=C\C(=N)SC | 0 |
| C=C/C=C(\N)SC | 18 |
| C=C/C=C(\[NH-])[SH+]C | 238 |